Calculated reactions, lowest barriers found (gas phase, no zero-point energy; products apart; closed-shell steps only; ±0.02 eV)

# C=CC[C@@H]1C[C@H]2CCC[C@@H]1C2

| product | barrier (eV) | reaction energy (eV) |
|---|---|---|
| C1=C2CCCC(C1)C2.C=CC | 3.12 | 2.39 |